Calculated relative energies of isomers, kJ/mol (gas phase, no zero-point energy; best shapes found; machine-learned potential)

isomer,energy
[O-]/[N+](=C\C1S/C1=C\S)CO,0
OCN(O)C=C=C(S)C=S,36 ± 3
OCN(O)/C=C1/S/C1=C\S,50 ± 3
OCN(O)/C=C1/[SH+]/C1=C\[S-],197 ± 3

---

isomer,energy
C#CC1=C(C)C(=O)C1,0
C#CC(=C)C(C)=C=O,14 ± 1
C=C=C=COC#CC,228 ± 1

---

isomer,energy
C#CCCO/N=C/S,0
C#CCCONC=S,3 ± 2
SC1C=C=CCON1,31 ± 2
O=NC(S)C=C1CC1,45 ± 2

---

isomer,energy
CC1=C[C@@H](C)C[Si@]1(C)CCF,0
C=C1C[C@@H](C)C[Si@@]1(C)CCF,18 ± 3
C=C(C)[Si](C)(/C=C/C)CCF,74 ± 3
C=C[C@@H]1C(C)(C)[Si@@]1(C)CCF,159 ± 3

---

isomer,energy
C=C(O)/C=C/SC(C)=O,0
CC(=O)SCC1CC1=O,71 ± 3
C[C@@]1(O)OC2=C[C@@H]2CS1,214 ± 3

---

isomer,energy
N=C(CO)C(=S)C1CCS1,0
C=C(NO)C(=S)C1CCS1,149 ± 3
C=C(NO)C(=S)/C=C/CS,150 ± 3

---

isomer,energy
CN1N=C(C=N)CSC1=N,0
C/N=N/C1=CNC(=N)SC1,10 ± 3
C/N=N/C(=C\N)CSC#N,45 ± 3
CN/N=C(\C=N)CSC#N,73 ± 3
C/N=N/C(C=N)CSC#N,86 ± 3

---

isomer,energy
CCC(C)C(=O)C(Cl)=C(C)C,0
C/C=C(/OCC)C(Cl)=C(C)C,76 ± 3
C=C/C(OCC)=C(/Cl)C(C)C,90 ± 3

---

isomer,energy
CC/C(C)=C(/Cl)C(=O)/C=C\F,0
C=C(C)/C(Cl)=C(/C=C\F)OC,97 ± 3
COC1(/C=C\F)CC(C)=C1Cl,108 ± 3

---

isomer,energy
NC1=CN=CCC1=O,0
N#CC1(O)C=NCC1,33 ± 2
N=CC1(O)C=CN=C1,95 ± 2
N=C1[C@@H]2N=CC[C@]12O,187 ± 2